Calculated reactions, lowest barriers found (gas phase, no zero-point energy; reactants and products apart; closed-shell steps only)

From CC#COCl.NC1=C(N)OC1

| product | barrier (kcal/mol) | reaction energy (kcal/mol) |
|---|---|---|
| CC(=C=O)C1(N)COC1=N.Cl | -1.0 ± 2.2 | -99.8 ± 0.8 |

---

From CC(O)(/C=C(\N)O)/C([SiH3])=C/S

| product | barrier (kcal/mol) | reaction energy (kcal/mol) |
|---|---|---|
| CC(O)(/C=C(\[NH3+])[O-])/C([SiH3])=C/S | 39.9 ± 0.8 | 16.5 ± 0.8 |
| C[C@@]1(O)[C@H]([C@@H](N)O)[C@@]1([SiH3])C=S | 61.1 ± 0.8 | 9.9 ± 0.8 |
| C[SiH2]/C(=C\S)C(=O)/C=C(\N)O.[H][H] | 67.5 ± 0.8 | -2.7 ± 0.8 |
| C.N/C(O)=C\C(=O)/C([SiH3])=C/S | 82.7 ± 0.8 | -7.7 ± 0.8 |

---

From C=CC(=O)[C@@H](C)[C@H](O)S

| product | barrier (kcal/mol) | reaction energy (kcal/mol) |
|---|---|---|
| C=C/C(O)=C/C.OC=S | 30.8 ± 0.6 | 18.5 ± 0.6 |
| C=CC(=O)C(C)C=S.O | 44.9 ± 0.6 | 13.9 ± 0.6 |
| C=CC(=O)C(C)C=O.S | 48.4 ± 0.6 | 12.6 ± 0.7 |
| C[C@@H]1S[C@@H](O)[C@H](C)C1=O | 57.6 ± 0.7 | -21.1 ± 0.6 |

---

From C[C@@]1([C@@H]2C=N2)CO1

| product | barrier (kcal/mol) | reaction energy (kcal/mol) |
|---|---|---|
| CC1=CN=COC1 | 43.0 ± 0.5 | -50.5 ± 0.5 |
| [C-]#[N+]CC1(C)CO1 | 43.7 ± 0.5 | -20.3 ± 0.5 |
| C=C(CO)C1C=N1 | 57.6 ± 0.6 | -9.1 ± 0.5 |
| C/C(CO)=C1C=N/1 | 73.0 ± 0.5 | 0.3 ± 0.5 |

---

From CO[C@@]1(N)CS[C@H](S)C1

| product | barrier (kcal/mol) | reaction energy (kcal/mol) |
|---|---|---|
| COC(N)(CS)CC=S | 40.1 ± 0.6 | 17.3 ± 0.6 |
| CO.N=C1CSC(S)C1 | 54.3 ± 0.6 | 16.6 ± 0.7 |
| CO.NC1=CSC(S)C1 | 60.9 ± 0.7 | 17.4 ± 0.6 |
| COC(N)(/C=C/S)CS | 68.0 ± 2.1 | 18.8 ± 0.6 |
| COC(C)(N)CSC=S | 82.5 ± 0.6 | 7.5 ± 0.7 |

---

From C/C=C1\S[C@@H](C)[C@@H]1CN

| product | barrier (kcal/mol) | reaction energy (kcal/mol) |
|---|---|---|
| C=CC(CN)C(=S)CC | 61.7 ± 2.1 | 6.2 ± 0.6 |
| CC=C=CCN.CC=S | 80.0 ± 2.1 | 42.8 ± 0.6 |

---

From C=C/C=C/NC.C=C=NC(C)=N

| product | barrier (kcal/mol) | reaction energy (kcal/mol) |
|---|---|---|
| C=CC(/C=N/C)C[C]NC(C)=N | 35.5 ± 0.8 | 3.4 ± 0.8 |
| C=CC(/C=N\C)/C(C)=N/C(C)=N | 40.8 ± 0.8 | -27.8 ± 0.8 |
| C=CC(/C=N/C)C/C=N/C(C)=N | 40.8 ± 0.8 | -29.5 ± 0.8 |

---

From C=C=C(F)/N=C(\N=N)NO

| product | barrier (kcal/mol) | reaction energy (kcal/mol) |
|---|---|---|
| C=C1NN=C(NO)N=C1F | 16.6 ± 0.7 | -53.0 ± 0.7 |